Easiest reactions found, calculated (gas phase, no zero-point energy; reactants and products apart; closed-shell steps only; machine-learned potential)

product, reaction energy, barrier (kJ/mol)

From CC1(C(=O)S)CCPC1
CC1(C(O)=S)CCPC1	12 ± 3	129 ± 3
CC1(C=O)CCP(S)C1	-22 ± 3	292 ± 3
CC1CCPC1.O=C=S	-20 ± 3	301 ± 3

---

From COC1=COC(F)=C=CN1
C[OH+]C1=COC(F)=C=C[N-]1	220 ± 3	235 ± 3
COC(=C/O)/N=C\C#CF	30 ± 3	261 ± 3

---

From C=CC(C)SC=O
C/C=C/C.O=C=S	-55 ± 2	167 ± 2
C/C=C/COC=S	41 ± 2	174 ± 2
C=CC=C.OC=S	99 ± 2	213 ± 2
CC(=S)CCC=O	-4 ± 2	253 ± 2
C=CC(C)S.[C-]#[O+]	24 ± 2	258 ± 2

---

From CO[C@@H]1O[C@@H]1C(=O)F
COCC(=O)C(=O)F	-53 ± 2	220 ± 2
COC(=O)CC(=O)F	-184 ± 2	256 ± 9

---

From CSC(F)=C1CCCC1
C.FC(=S)C1=CCCC1	26 ± 3	273 ± 9
C=CCC(=C)C(F)SC	74 ± 3	347 ± 9

---

From C[C@@H]1C[C@]12CCSSN2O
C[C@@H]1C[C@@]1(CC=S)N(O)S	125 ± 3	243 ± 9
CC(O)CC1=NSSCC1	-199 ± 3	252 ± 3
CC(CO)C1=NSSCC1	-188 ± 3	261 ± 9

---

From CC1CN=C1Br.CN1OCC1O
C[C@@H]1CN[C@@]1(Br)O[C@@H]1CON1C	-72 ± 4	162 ± 4

---

From C=C1CCC(C)NN1
CC(=N)CCC(C)=N	-91 ± 2	221 ± 3
CC1=NNC(C)CC1	-58 ± 2	243 ± 2
C=C1C[CH-]C(C)[NH2+]N1	312 ± 2	327 ± 2
C=C1[CH-]CC(C)N[NH2+]1	249 ± 2	344 ± 2
CCC(=N)CCC=N	-61 ± 2	388 ± 2
C[C@@]12CC[C@@H](C1)NN2	-34 ± 2	399 ± 2
C=CNNC(=C)CC	71 ± 2	460 ± 2